Computed reactant, transition state and product (gas phase, electronic energies; ±0.03 eV)

CC1=NC(N)NOC1=O → Cc1ncnoc1=O.N (loss of ammonia)

16
reactant, positions in Å
C -1.91 0.53 -1.38
C -0.81 0.09 -0.47
N -0.35 0.87 0.43
C 0.71 0.32 1.28
N 2.04 0.67 0.83
N 0.50 -1.10 1.44
O 0.68 -1.73 0.13
C -0.20 -1.25 -0.77
O -0.36 -1.82 -1.82
H -2.76 -0.16 -1.29
H -2.22 1.53 -1.12
H -1.58 0.49 -2.42
H 0.57 0.74 2.27
H 2.15 1.67 0.84
H 2.19 0.35 -0.12
H 1.31 -1.49 1.93

16
transition state, 2.32 eV above the reactant
C -1.88 0.50 -1.50
C -0.87 0.06 -0.51
N -0.41 0.87 0.37
C 0.50 0.28 1.32
N 1.98 0.49 0.92
N 0.53 -1.12 1.58
O 0.51 -1.79 0.24
C -0.34 -1.34 -0.68
O -0.59 -1.98 -1.67
H -2.76 -0.14 -1.45
H -2.16 1.53 -1.30
H -1.48 0.41 -2.51
H 0.39 0.78 2.28
H 2.47 1.25 1.38
H 2.13 0.53 -0.09
H 1.93 -0.62 1.39

16
product, -0.07 eV relative to the reactant
C -1.47 0.83 -1.37
C -0.97 0.16 -0.14
N -1.06 0.72 1.02
C -0.52 0.01 2.07
N 2.18 0.15 -0.22
N 0.01 -1.16 2.07
O 0.04 -1.81 0.83
C -0.37 -1.18 -0.31
O -0.26 -1.74 -1.36
H -2.18 0.19 -1.88
H -1.93 1.78 -1.10
H -0.63 0.99 -2.05
H -0.53 0.49 3.04
H 2.75 0.94 0.05
H 2.38 -0.04 -1.19
H 2.52 -0.64 0.31

Bond lengths, start to saddle to product (Å; atoms in order): C4–N5 1.44, 1.55, 3.54; N6–H16 1.02, 1.50, 3.11; N5–H16 2.52, 1.21, 1.01


FC#CC1(S)NCNO1 → ONCNC(=S)C#CF

14
reactant, positions in Å
F -0.82 -3.96 -0.64
C -0.65 -2.70 -0.58
C -0.50 -1.52 -0.53
C -0.31 -0.07 -0.48
S -1.35 0.79 -1.71
N -0.61 0.51 0.83
C 0.73 0.78 1.37
N 1.56 1.11 0.23
O 1.10 0.16 -0.72
H -0.83 0.14 -2.76
H -1.09 1.39 0.69
H 1.11 -0.12 1.83
H 0.70 1.59 2.09
H 1.26 2.02 -0.13

14
transition state, 1.40 eV above the reactant
F -0.82 -4.02 -0.13
C -0.77 -2.75 -0.22
C -0.73 -1.56 -0.31
C -0.71 -0.12 -0.45
S -1.51 0.65 -1.84
N -0.64 0.60 0.75
C 0.76 0.68 1.12
N 1.49 1.06 -0.09
O 0.91 0.19 -1.06
H 0.14 0.75 -1.84
H -1.02 1.53 0.57
H 1.11 -0.30 1.44
H 0.92 1.41 1.90
H 1.18 1.99 -0.35

14
product, -0.34 eV relative to the reactant
F -0.46 -3.82 -0.21
C -0.75 -2.58 -0.27
C -1.03 -1.41 -0.34
C -1.41 -0.04 -0.46
S -2.73 0.40 -1.36
N -0.65 0.86 0.19
C 0.57 0.61 0.94
N 1.79 0.95 0.26
O 1.90 0.23 -0.95
H 1.10 0.43 -1.47
H -0.97 1.81 0.09
H 0.60 -0.45 1.19
H 0.54 1.19 1.86
H 1.80 1.94 0.01

Changing bonds at start, saddle and product (Å; atoms numbered as listed): C4–O9 1.45, 1.76, 3.36; S5–H10 1.34, 1.65, 3.83; O9–H10 2.80, 1.23, 0.97